Calculated reaction energies (gas phase, electronic energies; ±2 kJ/mol)

Reactions of C[SiH2]C(=O)C(O)=C=N
* C[SiH2]/C(O)=C(\O)C#N, energy change -69 kJ/mol
* C[SiH2]C(=O)C1(O)C=N1, energy change 51 kJ/mol
* C[SiH2]c1oncc1O, energy change -10 kJ/mol
Reactions of CCC#CC(=S)C1=CN1
* CCC#CC1=C(C=N)S1, energy change -113 kJ/mol
* CCC=C=C1SC12C=N2, energy change -44 kJ/mol